Calculated start, saddle point and product (gas phase, electronic energies; ±0.5 kcal/mol)

CC(=O)c1nnc[nH]1 → C=C([O-])c1[nH]nc[nH+]1 ([1,4] hydrogen shift)

Reactant (Å):
C 1.10 -0.83 1.73
C 1.10 -0.14 0.40
O 2.10 0.22 -0.19
C -0.21 0.11 -0.23
N -1.39 -0.21 0.24
N -2.32 0.21 -0.68
C -1.66 0.76 -1.67
N -0.33 0.72 -1.44
H 2.13 -0.92 2.08
H 0.49 -0.28 2.43
H 0.65 -1.82 1.62
H -2.11 1.19 -2.55
H 0.43 1.05 -2.00

Transition state (Å), 56.0 kcal/mol above it:
C 1.04 -0.90 1.58
C 1.39 -0.03 0.51
O 2.39 0.64 0.26
C 0.12 0.22 -0.26
N -0.98 0.07 0.44
N -2.09 0.30 -0.32
C -1.62 0.64 -1.49
N -0.24 0.61 -1.49
H 1.76 -1.00 2.38
H -0.52 -0.36 1.45
H 0.57 -1.84 1.28
H -2.21 0.91 -2.34
H 0.38 0.82 -2.25

Product (Å), at 32.7 kcal/mol:
C 1.53 -0.82 1.55
C 1.37 -0.14 0.37
O 2.18 0.37 -0.46
C -0.04 0.05 -0.08
N -1.26 -0.25 0.35
N -2.24 0.17 -0.50
C -1.58 0.74 -1.46
N -0.24 0.68 -1.23
H 2.51 -1.01 1.95
H -1.50 -0.73 1.20
H 0.67 -1.16 2.10
H -2.03 1.19 -2.32
H 0.60 0.99 -1.72

Bond lengths, start to saddle to product (Å; atoms in order): C1–H10 1.09, 1.65, 3.05; N5–H10 2.89, 1.19, 1.00


C/N=C(\CCl)NC → [CH2-]/[NH+]=C(/CCl)NC ([1,4] hydrogen shift)

Reactant (Å):
C -1.49 0.72 -1.42
N -0.84 -0.28 -0.60
C 0.19 0.08 0.08
C 0.73 1.49 0.04
Cl 2.19 1.79 1.01
N 0.81 -0.81 0.89
C 0.36 -2.18 0.97
H -2.33 0.25 -1.93
H -0.83 1.13 -2.20
H -1.88 1.56 -0.84
H 0.98 1.76 -0.98
H -0.03 2.18 0.40
H 1.65 -0.52 1.37
H 1.00 -2.71 1.67
H 0.40 -2.66 -0.00
H -0.67 -2.22 1.32

Transition state (Å), 47.0 kcal/mol above it:
C -1.24 0.37 -1.62
N -0.76 -0.33 -0.45
C 0.21 0.16 0.32
C 0.62 1.59 0.28
Cl 2.16 1.90 1.12
N 0.79 -0.75 1.08
C 0.35 -2.11 0.91
H -1.97 -0.27 -2.11
H -0.45 0.60 -2.34
H -1.74 1.30 -1.34
H 0.74 1.92 -0.75
H -0.13 2.22 0.76
H 1.60 -0.47 1.61
H 1.13 -2.79 1.21
H -0.51 -1.44 -0.37
H -0.57 -2.28 1.47

Product (Å), at 42.0 kcal/mol:
C -1.22 0.40 -1.69
N -0.82 -0.36 -0.51
C 0.31 0.07 0.18
C 0.57 1.53 0.34
Cl 2.24 1.85 0.91
N 0.84 -0.80 1.04
C 0.47 -2.08 1.26
H -2.02 -0.14 -2.19
H -0.40 0.56 -2.40
H -1.61 1.37 -1.39
H 0.45 2.05 -0.60
H -0.08 2.00 1.08
H 1.66 -0.46 1.52
H 1.08 -2.65 1.93
H -0.72 -1.35 -0.72
H -0.52 -2.39 0.99

Changing bonds at start, saddle and product (Å; atoms numbered as listed): C7–H15 1.09, 1.68, 2.42; N2–H15 2.75, 1.14, 1.02